Calculated reactions (electronic energies, gas phase; closed-shell steps only)

# C=CCON=C=NC#CO

| product | barrier (kJ/mol) |
|---|---|
| C=CCONC1=NC1=C=O | 239 ± 3 |
| C=CCON=C=[N+]=C=C[O-] | 246 ± 3 |

# C=NNC(C)C(=C)CC

| product | barrier (kJ/mol) |
|---|---|
| C/C=C(/CC)CCN=N | 141 ± 3 |
| C#N.C=C(CC)C(C)N | 255 ± 3 |
| C=CC(=C)CC.CN=N | 262 ± 9 |
| C/C=C(\C)CC.C=[N+]=[N-] | 275 ± 3 |
| C=C(CC)[C-](C)/[NH+]=N/C | 292 ± 3 |
| C=C(CC)C(C)=N.C=N | 294 ± 3 |

# CCOC(C)(F)/C(F)=C(/C)N

| product | barrier (kJ/mol) |
|---|---|
| CC(=N)/C(F)=C(\C)F.CCO | 194 ± 3 |
| CC(=N)/C(F)=C(/C)F.CCO | 207 ± 3 |
| CCO[C@@](C)(F)[C@@H](F)C(C)=N | 272 ± 3 |
| C/C(N)=C(\F)C(C)(O)F.C=C | 295 ± 3 |
| CC(=O)/C(F)=C(/C)N.CCF | 302 ± 3 |
| C.CCO/C(F)=C(/F)C(C)=N | 330 ± 3 |
| CCOC(C)(F)/C(N)=C(/C)F | 379 ± 3 |
| C[C@@H]1O[C@@](C)(F)[C@@]1(F)[C@@H](C)N | 418 ± 3 |

# CC/C(N=C=O)=C(\C)N

| product | barrier (kJ/mol) |
|---|---|
| CC/C(=N/C=O)C(C)=N | 218 ± 3 |
| CCC1=NC(=O)C1(C)N | 226 ± 3 |
| CCC1=NC(=O)NC1C | 230 ± 3 |
| CCc1[nH]c(=O)[nH]c1C | 275 ± 3 |
| CC=C=C(C)N.N#CO | 303 ± 3 |
| CC=C=C(C)N.N=C=O | 330 ± 3 |